Calculated start, saddle point and product (gas phase, no zero-point energy; machine-learned potential, ±0.7 kcal/mol)

C=C1C=C(C#CCC)NC1O → C=C1C=NC(C#CCC)=C1.O (loss of water)

22
reactant, positions in Å
C 3.32 -2.28 -0.75
C 2.33 -1.38 -0.61
C 0.97 -1.55 -0.16
C 0.40 -0.33 -0.07
C -0.93 -0.00 0.32
C -2.06 0.29 0.63
C -3.41 0.68 1.04
C -3.45 2.07 1.66
N 1.31 0.70 -0.35
C 2.48 0.09 -0.99
O 2.49 0.29 -2.39
H 3.15 -3.32 -0.50
H 4.29 -1.99 -1.11
H 0.50 -2.48 0.10
H -4.07 0.63 0.17
H -3.78 -0.06 1.76
H -2.81 2.12 2.54
H -3.11 2.82 0.94
H -4.47 2.32 1.96
H 0.94 1.51 -0.83
H 3.39 0.54 -0.62
H 1.88 -0.33 -2.78

22
transition state, 54.7 kcal/mol above the reactant
C 3.30 -2.30 -0.77
C 2.31 -1.41 -0.58
C 0.94 -1.56 -0.16
C 0.42 -0.30 -0.01
C -0.90 0.03 0.39
C -2.03 0.31 0.71
C -3.38 0.70 1.13
C -3.41 2.09 1.74
N 1.34 0.73 -0.29
C 2.46 0.06 -0.75
O 2.10 0.53 -2.42
H 3.14 -3.35 -0.61
H 4.28 -1.97 -1.08
H 0.43 -2.48 0.04
H -4.04 0.65 0.26
H -3.75 -0.04 1.84
H -2.77 2.14 2.62
H -3.06 2.84 1.03
H -4.43 2.35 2.04
H 1.33 1.00 -1.62
H 3.43 0.54 -0.71
H 1.67 -0.22 -2.84

22
product, 3.9 kcal/mol relative to the reactant
C 3.72 -2.46 0.51
C 2.67 -1.67 0.23
C 1.26 -1.83 0.54
C 0.64 -0.74 0.04
C -0.73 -0.39 0.08
C -1.90 -0.07 0.10
C -3.30 0.36 0.15
C -3.43 1.80 0.64
N 1.56 0.16 -0.60
C 2.73 -0.38 -0.48
O 0.68 2.70 -1.81
H 3.60 -3.39 1.04
H 4.72 -2.17 0.20
H 0.81 -2.66 1.06
H -3.74 0.26 -0.84
H -3.85 -0.31 0.81
H -3.01 1.91 1.63
H -2.90 2.48 -0.03
H -4.48 2.09 0.66
H 0.98 1.86 -1.42
H 3.62 0.08 -0.88
H -0.26 2.70 -1.64

Changing bonds at start, saddle and product (Å; atoms numbered as listed): N9-H20 1.01, 1.36, 1.98; C10-O11 1.42, 1.77, 3.93; O11-H20 2.51, 1.21, 0.97


C=NC1CCC=NN1 → C1=CN2CNC(C1)N2

17
reactant, positions in Å
C 2.00 0.76 0.52
N 0.88 0.98 1.07
C -0.11 -0.11 1.14
C -1.36 0.36 0.42
C -1.05 0.47 -1.07
C -0.23 -0.70 -1.53
N 0.39 -1.54 -0.78
N 0.26 -1.39 0.59
H 2.72 1.56 0.47
H 2.28 -0.20 0.07
H -0.31 -0.26 2.20
H -2.15 -0.37 0.59
H -1.68 1.32 0.82
H -1.97 0.52 -1.66
H -0.50 1.39 -1.28
H -0.12 -0.88 -2.60
H 1.02 -1.86 1.04

17
transition state, 44.9 kcal/mol above the reactant
C 1.92 0.63 0.27
N 0.69 0.95 0.59
C -0.19 -0.14 1.08
C -1.53 0.24 0.45
C -1.10 0.40 -0.98
C -0.22 -0.56 -1.52
N 0.49 -1.42 -0.83
N 0.17 -1.43 0.53
H 2.53 1.37 -0.22
H 2.33 -0.35 0.50
H -0.15 -0.18 2.17
H -2.27 -0.53 0.64
H -1.88 1.19 0.86
H -1.69 1.00 -1.66
H 0.06 1.31 -0.32
H 0.01 -0.56 -2.58
H 0.92 -1.89 1.03

17
product, 4.1 kcal/mol relative to the reactant
C 1.71 0.13 -0.09
N 0.88 0.83 0.90
C -0.26 -0.09 1.15
C -1.51 0.33 0.39
C -1.24 0.19 -1.08
C -0.12 -0.38 -1.53
N 0.86 -0.95 -0.64
N 0.15 -1.37 0.55
H 2.05 0.80 -0.87
H 2.56 -0.34 0.39
H -0.44 -0.22 2.22
H -2.36 -0.28 0.70
H -1.75 1.37 0.63
H -1.97 0.56 -1.79
H 0.52 1.68 0.49
H 0.14 -0.43 -2.57
H 0.85 -1.82 1.13

Bond lengths, start to saddle to product (Å; atoms in order): C5-H15 1.09, 1.62, 2.80; C1-N7 3.09, 2.73, 1.48; N2-H15 2.76, 1.16, 1.01